Calculated reactions (gas phase, electronic energies; relative to separate molecules; closed-shell steps only; ±0.6 kcal/mol)

# C=C(C)/C=C/C.CNC
  C[C@@H]1[C@@H](N(C)C)C1(C)C   activation energy 72.9 kcal/mol
# C/C=C/CC(=O)O.CNC
  C/C=C/CC(O)(O)N(C)C   activation energy 33.5 kcal/mol
  C/C=C/CC(=O)N(C)C.O   activation energy 38.2 kcal/mol
  CC(CCC(=O)[O-])[NH+](C)C   activation energy 42.2 kcal/mol
  CNC(CC(=O)O)C(C)C   activation energy 81.7 kcal/mol
# C=C(C)S.CNC
  C=C(C)N(C)C.S   activation energy 40.4 kcal/mol
  CN(C)C(C)(C)S   activation energy 46.6 kcal/mol
  C=C(C)SC.CN   activation energy 66.2 kcal/mol
# C/C=C\Br.CNC
  C/C=C\[NH+](C)C.[Br-]   activation energy 32.6 kcal/mol
# C/C=C/[SiH3].CNC
  C/C=C/[SiH2]N(C)C.[H][H]   activation energy 37.0 kcal/mol
  CC(C[SiH3])N(C)C   activation energy 38.8 kcal/mol
  CCC([SiH3])N(C)C   activation energy 53.1 kcal/mol
  CCC[SiH2]N(C)C   activation energy 53.8 kcal/mol
  C/C=C/[SiH2]CNC.[H][H]   activation energy 78.8 kcal/mol
# C=C(C)P(C)C.CNC
  CN(C)C(C)(C)P(C)C   activation energy 50.9 kcal/mol
  CNCCC(C)P(C)C   activation energy 87.0 kcal/mol
# C/C=C/C1CC1.CNC
  CC(CC1CC1)N(C)C   activation energy 50.2 kcal/mol
# C/C=C/CO.CBC
  CCC(CO)B(C)C   activation energy 2.0 kcal/mol
  CBC(CO)C(C)C   activation energy 21.2 kcal/mol
  CB[C@@H](C)[C@@H](C)CO   activation energy 24.4 kcal/mol
  C=CC(C)B(C)C.O   activation energy 55.0 kcal/mol